Calculated barriers for different R in [R]C#C with cyclopentadiene ([4+2] cycloaddition) (gas phase, electronic energies; relative to separate molecules; lowest routes found)

R = ethyl: C#CCC.C1=CCC=C1 → CCC1=C[C@@H]2C=C[C@H]1C2

barrier, kcal/mol
C#CCC.C1=CCC=C1 → CCC1=C[C@@H]2C=C[C@H]1C2: 22.5 ± 0.4
C#C[Si](C)(C)C.C1=CCC=C1 → C[Si](C)(C)C1=C[C@@H]2C=C[C@H]1C2: 21.3 ± 0.8
C#CC1CO1.C1=CCC=C1 → C1=C[C@@H]2C[C@H]1C=C2[C@H]1CO1: 19.5 ± 0.4
C#CC(C)(C)C.C1=CCC=C1 → CC(C)(C)C1=C[C@@H]2C=C[C@H]1C2: 25.0 ± 0.5
C#CC#N.C1=CCC=C1 → N#CC1=C[C@@H]2C=C[C@H]1C2: 16.2 ± 0.6
C#C.C1=CCC=C1 → C1=C[C@H]2C=C[C@@H]1C2: 21.9 ± 0.3